[1,5] hydrogen shift: 25 computed examples (electronic energies, gas phase; closed-shell steps only; from a machine-learned potential, ±0.6 kcal/mol)

reaction energy in kcal/mol
CC(=O)C1=C(CN)CC=N1 | C/C(O)=C1\N=CC\C1=C/N | 4
C=N/C(=C\C)C(=O)OC | C=C/C(=N\C)C(=O)OC | 5
CC(C)c1cc(OC(F)(F)F)[nH]n1 | CC(C)c1cc(OC(F)(F)F)n[nH]1 | -2
COc1cc(C(C)(C)C)n[nH]1 | COc1cc(C(C)(C)C)[nH]n1 | -2
N#Cc1cc(N)n[nH]1 | N#Cc1cc(N)[nH]n1 | 1
CC(C)c1cc[nH]n1 | CC(C)c1ccn[nH]1 | 0
C#CCc1cc[nH]n1 | C#CCc1ccn[nH]1 | 0
C#CCc1cc(N)n[nH]1 | C#CCc1cc(N)[nH]n1 | 2
CC(=O)Oc1cc(F)n[nH]1 | CC(=O)Oc1cc(F)[nH]n1 | 3
N#Cc1cc[nH]n1 | N#Cc1ccn[nH]1 | 1
CSc1cc[nH]n1 | CSC1=CCN=N1 | 27
[SiH3]c1ccn[nH]1 | [SiH3]C1C=CN=N1 | 25
CSc1cc(N(C)C)n[nH]1 | CSC1C=C(N(C)C)N=N1 | 25
ClCc1cc[nH]n1 | ClCC1=CCN=N1 | 27
NC(=O)c1cc(C=O)[nH]n1 | NC(=O)c1cc(C=O)n[nH]1 | 1
OCc1cc([SiH3])n[nH]1 | OCC1C=C([SiH3])N=N1 | 27
C#CCc1cc(COC)n[nH]1 | C#CCC1C=C(COC)N=N1 | 27
CC(=O)Oc1cc(Oc2ccccc2)n[nH]1 | CC(=O)OC1C=C(Oc2ccccc2)N=N1 | 27
CC#Cc1ccn[nH]1 | CC#CC1C=CN=N1 | 34
Oc1ccn[nH]1 | OC1C=CN=N1 | 31
O=Cc1ccn[nH]1 | O=CC1C=CN=N1 | 34
COc1cc(C=O)[nH]n1 | COC1=CC(C=O)N=N1 | 33
C=C(/N=C/C)C(C)(C)Br | C=C/N=C(\C)C(C)(C)Br | 1
C=C(/N=C/C)C(N)Cl | C=C/N=C(\C)C(N)Cl | -1
CC#Cc1cc(Cl)n[nH]1 | C=C=C=C1CC(Cl)=NN1 | 35